Lowest calculated barriers found (gas phase, no zero-point energy; reactants and products apart; from a machine-learned potential)

reaction, barrier, reaction energy (kJ/mol)
Cl.[SiH3]c1ccccn1>>Cl[SiH2]c1ccccn1.[H][H],166 ± 2,-86 ± 2
Cl.[SiH3]c1ccccn1>>[SiH3]C1(Cl)C=CCC=N1,175 ± 3,+63 ± 3
Cl.[SiH3]c1ccccn1>>[SiH3]C1(Cl)CC=CC=N1,198 ± 3,+63 ± 2
Cl.[SiH3]c1ccccn1>>[SiH3]C1=NCC=CC1Cl,202 ± 3,+69 ± 2
Cl.[SiH3]c1ccccn1>>[SiH3][C@H]1C=C[C@H](Cl)C=N1,203 ± 3,+63 ± 3
Cl.[SiH3]c1ccccn1>>[SiH3]C1=CC(Cl)CC=N1,210 ± 3,+54 ± 2
C/C=C1\C(=C\OC)C1O>>CCC(=C=COC)C=O,190 ± 9,-89 ± 2